Reactions found by calculation (electronic energies, gas phase; reactants and products apart; closed-shell steps only)

reactant: CC(C(C)(C)CN)[CH2:1]N=[NH:2]
product: CC(C(C)(C)CN)[CH:1]=[N+]=[N-:2].[H:3][H:4]
bonds: broken C1-H3, N2-H4; formed H3-H4
barrier: 56.4 ± 0.7 kcal/mol
reaction energy: 26.3 ± 0.7 kcal/mol

reactant: CC(C)(CN)[CH:2]([CH3:1])[CH2:3]N=[NH:4]
product: CC(C)(CN)[CH:2]=[CH2:1].N(=[CH2:3])[NH2:4]
bonds: broken C1-H5, C2-C3; formed N4-H5
barrier: 60.2 ± 0.7 kcal/mol
reaction energy: 18.2 ± 0.7 kcal/mol

reactant: CC(CN=[NH:1])[C:2](C)(CN)[CH3:3]
product: C[C@@H](C/N=[N:1]\[CH3:3])[C@@H:2](C)CN
bonds: broken N1-H4, C2-C3; formed N1-C3, C2-H4
barrier: 97.7 ± 2.1 kcal/mol
reaction energy: 8.0 ± 0.7 kcal/mol

reactant: CC(CN=N)[C:1](C)(C)[CH2:2][NH2:3]
product: CC(CN=N)[CH:1](C)C.[CH2:2]=[NH:3]
bonds: broken C1-C2, N3-H4; formed C1-H4
barrier: 104.5 ± 0.7 kcal/mol
reaction energy: 19.7 ± 0.7 kcal/mol

reactant: C[CH:1](CN=N)[C:2](C)(CN)[CH3:3]
product: C[C:2](CN)=[CH2:3].C[CH2:1]CN=N
bonds: broken C1-C2, C3-H4; formed C1-H4
barrier: 109.9 ± 0.7 kcal/mol
reaction energy: 19.2 ± 0.7 kcal/mol

reactant: C[C@@:1]12NSCC[C@H:2]1N2C[SiH3]
product: C[C:1]1=[N+](C[SiH3])[CH-:2]CCSN1
bonds: broken C1-C2
barrier: 19.9 ± 0.7 kcal/mol
reaction energy: -6.8 ± 0.7 kcal/mol

reactant: C[CH2:1][C:2](C)(C1CC1)[F:3]
product: C/[CH:1]=[C:2](\C)C1CC1.[FH:3]
bonds: broken C1-H4, C2-F3; formed F3-H4
barrier: 57.9 ± 0.6 kcal/mol
reaction energy: 17.0 ± 0.6 kcal/mol

reactant: CCC(C)(F)[CH:1]1[CH2:2][CH2:3]1
product: CCC(C)(F)/[CH:1]=[CH:3]/[CH3:2]
bonds: broken C1-C2, C3-H4; formed C2-H4
barrier: 71.0 ± 2.1 kcal/mol
reaction energy: -7.0 ± 0.6 kcal/mol

reactant: CCC(C)(F)[CH:1]1[CH2:2][CH2:3]1
product: CCC(C)(F)[CH2:1][CH:3]=[CH2:2]
bonds: broken C1-C2, C3-H4; formed C1-H4
barrier: 71.7 ± 2.1 kcal/mol
reaction energy: -5.8 ± 0.6 kcal/mol

reactant: CCC(C)(F)[CH:1]1[CH2:2][CH2:3]1
product: CCC(C)(F)[C:1]([CH3:2])=[CH2:3]
bonds: broken C1-H4, C2-C3; formed C2-H4
barrier: 76.2 ± 2.1 kcal/mol
reaction energy: -7.3 ± 0.6 kcal/mol

reactant: CC(C)C(C)C(=C=N[CH3:1])[NH2:2]
product: CC(C)C(C)/C(=[C-]/N=[CH2:1])[NH3+:2]
bonds: broken C1-H3; formed N2-H3
barrier: 62.4 ± 0.7 kcal/mol
reaction energy: 49.5 ± 0.7 kcal/mol

reactant: CN=[C:1]=C(C(C)C(C)C)[NH2:2]
product: C/N=[CH:1]/C(C(C)C(C)C)=[NH:2]
bonds: broken N2-H3; formed C1-H3
barrier: 73.8 ± 0.7 kcal/mol
reaction energy: -17.8 ± 0.7 kcal/mol

reactant: CN=C=C([NH2:1])[CH:2](C)C(C)C
product: C/N=[C-]/C([NH3+:1])=[C:2](\C)C(C)C
bonds: broken C2-H3; formed N1-H3
barrier: 74.2 ± 0.7 kcal/mol
reaction energy: 58.3 ± 0.7 kcal/mol

reactant: CC(C)[CH:3](C)[C:2](N)=C=N[CH3:1]
product: CC(C)[CH2:3]C.N[C:2]#CN=[CH2:1]
bonds: broken C1-H4, C2-C3; formed C3-H4
barrier: 83.3 ± 2.1 kcal/mol
reaction energy: 36.4 ± 0.7 kcal/mol

reactant: C=C1NC[C:1]([Cl:2])([CH2:3][SiH2]CC)O1
product: C=C1NC/[C:1](=[CH:3]\[SiH2]CC)O1.[ClH:2]
bonds: broken C1-Cl2, C3-H4; formed Cl2-H4
barrier: 38.0 ± 0.8 kcal/mol
reaction energy: 16.2 ± 0.8 kcal/mol

reactant: CC[SiH2][CH2:3][C:2]1(Cl)CNC(=[CH2:1])[O:4]1
product: CC[SiH2]/[CH:3]=[C:2](\Cl)CNC([CH3:1])=[O:4]
bonds: broken C2-O4, C3-H5; formed C1-H5
barrier: 51.7 ± 0.9 kcal/mol
reaction energy: -13.8 ± 0.8 kcal/mol

reactant: CC[SiH2]CC1(Cl)C[NH:2]C(=[CH2:1])O1
product: CC[SiH2]CC1(Cl)C[N:2]=C([CH3:1])O1
bonds: broken N2-H3; formed C1-H3
barrier: 62.4 ± 0.8 kcal/mol
reaction energy: -15.5 ± 0.8 kcal/mol

reactant: CC[SiH2]C[C:4]1([Cl:5])O[C:2](=[CH2:1])N[CH2:3]1
product: CC[SiH2]C[C:4]1=[CH:3]N[C:2]([CH3:1])([Cl:5])O1
bonds: broken C3-H6, C4-Cl5; formed C1-H6, C2-Cl5
barrier: 82.8 ± 0.8 kcal/mol
reaction energy: -4.6 ± 0.8 kcal/mol

reactant: C[S+](C)[CH2-:2].N[C:1](=O)/C=C/O
product: C[S+](C)[CH2:2][C:1](N)([O-])/C=C/O
bonds: formed C1-C2
barrier: 18.0 ± 0.7 kcal/mol
reaction energy: 0.8 ± 0.7 kcal/mol